Lowest calculated barriers found (electronic energies, gas phase; products apart; from a machine-learned potential, ±0.6 kcal/mol)

Start: C=NN(Br)C(=O)OC
1. C=[N+]=[N-].COC(=O)Br; reaction energy 2 kcal/mol; Ea = 31 kcal/mol
2. COC1OC=NN1Br; reaction energy 10 kcal/mol; Ea = 82 kcal/mol
3. [CH]NN(Br)C(=O)OC; reaction energy 42 kcal/mol; Ea = 83 kcal/mol  ([1,2] hydrogen shift)